Calculated start, saddle point and product (electronic energies, gas phase; ±3 kJ/mol)

C=C(O)C(C)(C)CC#CSC → CSC#CCC(C)(C)C(C)=O ([1,3] hydrogen shift)

Reactant (Å):
C -2.4 0.2 0.4
C -1.4 -0.2 1.2
O -1.6 -1.2 2.1
C -0.0 0.3 1.3
C 0.2 0.9 2.6
C 1.0 -0.8 1.1
C 0.3 1.4 0.2
C 0.2 1.0 -1.2
C 0.2 0.6 -2.3
S 0.1 0.1 -3.9
C 1.4 -1.1 -4.0
H -2.2 1.0 -0.4
H -3.4 -0.2 0.4
H -2.5 -1.5 2.0
H 1.2 1.3 2.7
H 0.0 0.2 3.4
H -0.5 1.8 2.8
H 2.0 -0.5 1.1
H 0.8 -1.3 0.1
H 0.8 -1.6 1.8
H 1.2 1.8 0.4
H -0.5 2.2 0.4
H 1.2 -1.9 -3.3
H 1.4 -1.5 -5.0
H 2.4 -0.6 -3.8

Transition state (Å), 238 kJ/mol above it:
C -2.5 0.2 0.4
C -1.3 -0.2 1.3
O -1.7 -1.1 2.1
C 0.1 0.3 1.3
C 0.3 0.9 2.7
C 1.0 -0.8 1.0
C 0.3 1.4 0.2
C 0.2 1.0 -1.1
C 0.1 0.6 -2.3
S -0.1 0.0 -3.9
C 1.3 -1.2 -3.9
H -2.5 1.1 -0.1
H -2.8 -0.7 -0.1
H -2.8 -0.7 1.6
H 1.4 1.3 2.7
H 0.2 0.2 3.4
H -0.3 1.8 2.9
H 2.0 -0.5 1.1
H 0.8 -1.3 0.1
H 0.9 -1.6 1.8
H 1.3 1.9 0.4
H -0.4 2.2 0.4
H 1.1 -2.0 -3.2
H 1.3 -1.6 -5.0
H 2.2 -0.7 -3.7

Product (Å), at -51 kJ/mol:
C -2.4 0.7 0.8
C -1.3 -0.2 1.2
O -1.5 -1.4 1.5
C 0.2 0.4 1.2
C 0.3 1.2 2.5
C 1.2 -0.7 1.2
C 0.4 1.3 0.0
C 0.2 0.6 -1.3
C -0.0 0.1 -2.3
S -0.3 -0.7 -3.8
C 1.0 -1.9 -3.8
H -2.3 1.7 1.3
H -2.4 0.8 -0.3
H -3.3 0.2 1.0
H 1.3 1.7 2.6
H 0.1 0.6 3.4
H -0.5 2.0 2.5
H 2.2 -0.3 1.3
H 1.1 -1.3 0.3
H 1.0 -1.4 2.1
H 1.4 1.7 0.1
H -0.3 2.2 0.1
H 0.9 -2.6 -3.0
H 1.0 -2.5 -4.7
H 2.0 -1.4 -3.8

Bond lengths, start to saddle to product (Å; atoms in order): O3-H14 0.96, 1.28, 2.50; C1-H14 2.40, 1.48, 1.09